Calculated reactions (electronic energies, gas phase; from a machine-learned potential, ±2 kcal/mol)

**O=NC(=S)C1NOC(=O)O1**
1. O=C=O.O=NC(=S)/C=[NH+]/[O-]; activation energy 25 kcal/mol
2. O=c1onc(/C(S)=N\O)o1; activation energy 40 kcal/mol
3. O=N/C(S)=C1\NOC(=O)O1; activation energy 52 kcal/mol